Easiest reactions found, calculated (gas phase, no zero-point energy; reactants and products apart; machine-learned potential, ±0.6 kcal/mol)

**C=C1[C@@H](C)[C@@H]1O.CSC(=O)NN**
→ CS/C(=N/N)O[C@]1(C)[C@@H](C)[C@@H]1O: barrier 38.4 kcal/mol; reaction energy -8.9 kcal/mol
→ CS/C(=N/N)OC[C@@H]1[C@@H](C)[C@@H]1O: barrier 40.4 kcal/mol; reaction energy -12.3 kcal/mol
→ CSC(=O)N(N)[C@]1(C)[C@@H](C)[C@@H]1O: barrier 53.0 kcal/mol; reaction energy -35.4 kcal/mol
**OSC1CCOC=C1Br**
→ O=S1C2CCOCC21Br: barrier 39.5 kcal/mol; reaction energy 11.7 kcal/mol
→ C=C.O=C/C(Br)=C/SO: barrier 53.4 kcal/mol; reaction energy 28.1 kcal/mol
→ C=C[C@@H](SO)[C@H](Br)C=O: barrier 74.4 kcal/mol; reaction energy 9.1 kcal/mol
→ OC1CCOC=C(Br)S1: barrier 84.9 kcal/mol; reaction energy -1.4 kcal/mol
**BO/C=C(/C)C=C**
→ CC1=CC[BH2-][O+]=C1: barrier 17.6 kcal/mol; reaction energy 10.1 kcal/mol
→ C/C=C(/C)C1BO1: barrier 52.4 kcal/mol; reaction energy 9.7 kcal/mol
**CCN(SN)C(N)ON**
→ CCN(C=N)SN.NO: barrier 38.9 kcal/mol; reaction energy 8.7 kcal/mol
→ CCNSN.N=CON: barrier 59.6 kcal/mol; reaction energy 12.9 kcal/mol